Isomers by computed energy, kJ/mol (electronic energies, gas phase; best shapes found; machine-learned potential)

O=CC1C=CCC1 < C1=C[C@@H]2CC[C@H]1O2 < C1=C[C@H]2O[C@H]2CC1 < C=CC1CC=CO1
0, 41 ± 1, 64 ± 1, 68 ± 1

CN(C)c1cccc([O-])c1 < CN(C)c1[c-]c(O)ccc1 < CN(C)c1cc[c-]c(O)c1
0, 141 ± 3, 166 ± 3

CCSC(C)(C)C(C)=N < CCSCC(C)C(C)=N < C=C(N)C(C)(C)SCC
0, 10 ± 3, 17 ± 3

CC(O)C1=C2CN=C2OCC1 < C=NC#C[C@H](CC=O)[C@H](C)O < C=NC1=C=C(C(C)O)CCO1 < C=NC1=C2[C@H]([C@H](C)O)[C@H]2CO1
0, 72 ± 3, 129 ± 3, 157 ± 3

C/C(Br)=C(\Cl)PS < CC(Br)C(Cl)=[PH]=S < CC(S)(Br)C(=P)Cl < CC(Br)=C=[PH](S)Cl
0, 24 ± 2, 74 ± 2, 88 ± 2

C/C=C/C(C)CO < CC/C=C(\C)CO < C=CC(O)CCC < CC[C@H]1[C@H](C)[C@@H]1O
0, 7 ± 1, 8 ± 1, 36 ± 1

C#CC(C#CCC)C=C=C < C#C[C@H]1C(=CCC)[C@@H]1C#C < C#CC1(C#CCC)C=C1C
0, 9 ± 2, 42 ± 2

C=C(C)C#CC(=S)OC < C=C1CC1=C=C(S)OC < COC(S)=C=C1C=C1C
0, 187 ± 3, 203 ± 3

C/C=C\C(F)(N=S)OC < C=C[C@H]1N(S)[C@]1(F)OC ≈ C=C[C@H]1N(S)[C@@]1(F)OC
0, 8 ± 9, 8 ± 9

N#COc1noc(=N)[nH]1 < N#CON(C#N)C(N)=O < N#CO/N=C(\N)OC#N
0, 12 ± 3, 73 ± 3